Isomers by computed energy, kJ/mol (electronic energies, gas phase; best shapes found; machine-learned potential)

COCC1CCOC1=O < COCC1=C(O)OCC1 < COCC(=C=O)CCO
0, 96 ± 2, 129 ± 2

C/C=C(C)/C(C=N)=N\C < C/N=C1\C(C)=C(C)C1N < CN=C=C(C)/C(C)=C/N < CN=C=C(C)/C(C)=C\N < C/N=C1\[C@H](C)[C@@]2(C)N[C@@H]12 < C=N[C@]12[C@@H](C)[C@@]1(C)[C@@H]2N < CC1=C(N)[C@H]2N(C)[C@@]12C < C=N[C-]1C(C)=C(C)C1[NH3+]
0, 13 ± 3, 26 ± 3, 27 ± 3, 74 ± 3, 118 ± 3, 151 ± 3, 268 ± 3

CN(C)c1ccc(S(C)=O)cc1 < [CH2-][S+](O)c1ccc(N(C)C)cc1 < CN(C)C12C=C[C-](C=C1)[S+](C)O2
0, 122 ± 4, 320 ± 4

C[C@H]1CC(O)=N[C@H](C)[C@@H]1S < CCC(S)/C(C)=N/C(C)=O < CC[C@H](S)[C@]1(C)CC(O)=N1 < C=C(O)/N=C(\C)C(S)CC < C=C(O)N/C(C)=C(/S)CC
0, 40 ± 3, 95 ± 3, 109 ± 3, 130 ± 3

CC/C=C(\N)C(=S)CF < CCCC(=N)C(=S)CF < CC/C=C(N)/C(S)=C\F
0, 13 ± 3, 27 ± 3

CC1(C)NCSCN1 < CN1SCNC1(C)C < C=NC(C)(C)NCS < C=NC(C)(C)[NH2+]C[S-]
0, 69 ± 2, 81 ± 2, 165 ± 2